Computed reactions and barriers (gas phase, electronic energies; products apart; from a machine-learned potential)

reactant: C=C1CN=NC1=[C:1]=C(C)[NH2:2]
product: C=C1CN=N/C1=[CH:1]/C(C)=[NH:2]
bonds: broken N2–H3; formed C1–H3
reaction energy: -16.5 ± 0.7 kcal/mol
barrier: 51.0 ± 0.7 kcal/mol

reactant: C=C1CN=NC1=[C:1]=C(N)[CH3:2]
product: C=C1CN=N/C1=[CH:1]/C(N)=[CH2:2]
bonds: broken C2–H3; formed C1–H3
reaction energy: -13.6 ± 0.7 kcal/mol
barrier: 56.5 ± 0.7 kcal/mol

reactant: C=C1C(=[C:2]=C(C)N)N=N[CH2:1]1
product: C=C1C(/[CH:2]=C(/C)N)=NN=[CH:1]1
bonds: broken C1–H3; formed C2–H3
reaction energy: -34.6 ± 0.7 kcal/mol
barrier: 76.3 ± 0.8 kcal/mol

reactant: C=C1C(=[C:2]=C(C)N)N=N[CH2:1]1
product: C=C1C(/[CH:2]=C(\C)N)=NN=[CH:1]1
bonds: broken C1–H3; formed C2–H3
reaction energy: -26.4 ± 0.7 kcal/mol
barrier: 76.3 ± 0.8 kcal/mol


reactant: CC1([SH:1])CC(=S)N=[N:2]1
product: CC1([S-:1])CC(=S)N=[NH+:2]1
bonds: broken S1–H3; formed N2–H3
reaction energy: 16.8 ± 2.1 kcal/mol
barrier: 29.3 ± 0.6 kcal/mol

reactant: C[C:1]1([SH:2])N=NC(=[S:4])[CH2:3]1
product: C[C:1](/N=N\C(=[CH2:3])[SH:4])=[S:2]
bonds: broken C1–C3, S2–H5; formed S4–H5
reaction energy: 25.9 ± 0.6 kcal/mol
barrier: 48.4 ± 0.6 kcal/mol

reactant: C[C:1]1([SH:2])CC(=[S:3])N=N1
product: C[C:1]1=NN=C([S:3][SH:2])C1
bonds: broken C1–S2; formed S2–S3
reaction energy: -12.0 ± 0.6 kcal/mol
barrier: 48.7 ± 0.6 kcal/mol

reactant: CC1([SH:1])CC(=[S:2])N=[N:3]1
product: CC12CC([SH:2])=N[N:3]1[S:1]2
bonds: broken S1–H4; formed S1–N3, S2–H4
reaction energy: 6.9 ± 0.6 kcal/mol
barrier: 56.8 ± 2.2 kcal/mol

reactant: C[C:1]1([SH:2])N=NC(=S)[CH2:3]1
product: C[C:1]1=[CH:3]C(=S)N=N1.[SH2:2]
bonds: broken C1–S2, C3–H4; formed S2–H4
reaction energy: 17.6 ± 0.6 kcal/mol
barrier: 63.4 ± 0.6 kcal/mol


reactant: CN=[N+]=[N:1][BH3-:2]
product: C/N=N/[NH:1][BH2:2]
bonds: broken B2–H3; formed N1–H3
reaction energy: -48.5 ± 0.3 kcal/mol
barrier: 15.6 ± 0.3 kcal/mol

reactant: CN=[N+:1]=N[BH3-:2]
product: C/N=[NH+:1]/N=[BH2-:2]
bonds: broken B2–H3; formed N1–H3
reaction energy: -16.5 ± 0.3 kcal/mol
barrier: 36.7 ± 0.3 kcal/mol